[1,5] shift of a group, calculated barrier (electronic energies, gas phase; closed-shell steps only; ±3 kJ/mol)

(barrier; kJ/mol)
- O=C(Cl)C/C=C1/NC1=S → C=CC1=C(SC(=O)Cl)N1: 267
- C=C(F)C1=C(C=S)CO1 → C=C(F)C(=O)C1=CSC1: 84
- COCO/C(C)=[O+]\C → CC(=O)OC[O+](C)C: 225
- CC/N=N\c1c(O)c[nH]c1F → C=N/N=C1/C(O)=CNC1(C)F: 269
- C/C(C#CF)=C1\OCC2CN12 → CC1=C=C(F)CC2COC1=N2: 202
- NC1(O)N=CC=N1 → Nn1ccnc1O: 235